Loss of hydrogen cyanide, calculated (gas phase, no zero-point energy; products apart; closed-shell steps only; machine-learned potential)

barrier, reaction energy in kcal/mol
CC(C)(C)C/N=C\Cl → C#N.CC(C)(C)CCl: 64.4 ± 0.6, 6.9 ± 0.6
C=NCOC → C#N.[CH2-][OH+]C: 102.9 ± 0.5, 89.0 ± 0.3
C=NC(Br)C(=C)CF → C#N.C/C(=C\Br)CF: 49.4 ± 0.6, 1.9 ± 0.6
C=NPC(=C=CC=O)OC → C#N.COC(=P)/C=C\C=O: 39.1 ± 0.7, -7.3 ± 0.7
CNOC1C=C1OC=N → C#N.CNOC1CC1=O: 37.3 ± 0.6, -6.5 ± 0.6
C=NCC(=O)OC → C#N.C=C(O)OC: 61.1 ± 0.5, 22.7 ± 0.5
C=NCc1cccs1 → C#N.C=C1CC=CS1: 53.6 ± 0.6, 20.0 ± 0.6
C=NCS(C)(=O)=O → C#N.C=S(C)(=O)O: 79.9 ± 0.5, 45.5 ± 0.5
CC/C(=C\Br)C(C)C=N → C#N.C/C=C(/CC)CBr: 44.5 ± 0.6, 7.5 ± 0.6
C/N=C/CC#N → C#N.C=CN=C: 89.8 ± 0.4, 29.7 ± 0.4